Isomers, calculated energies in kcal/mol (gas phase, electronic energies; best shapes found; from a machine-learned potential)

C/C(=C/N)N(C)C(=O)Cl < C/C(=C\N)N(C)C(=O)Cl < CNC(C)(C=N)C(=O)Cl < C/N=C(\O)C(C)(Cl)C=N < CN1[C@](O)(Cl)[C@@]1(C)C=N < CC(=C\[NH-])/[N+](C)=C(\O)Cl
0.0, 2.3 ± 0.6, 13.9 ± 0.6, 15.4 ± 0.6, 36.0 ± 0.6, 61.8 ± 0.7

---

C=C=CCC(=C)C#N < C#C[C@H]1C[C@]1(C)C#N < C=C1[C@H]2[C@H]1C2(C)C#N < CC1(C#N)C=C=CC1
0.0, 5.0 ± 0.6, 17.8 ± 0.6, 33.4 ± 2.1

---

ClC1=C(Cl)OC=NC1 < O=C(Cl)C1(Cl)C=NC1 < Cl[C@H]1C=N[C@H]2O[C@@]12Cl < ClC1=CN[C@H]2O[C@@]12Cl
0.0, 9.5 ± 0.6, 15.0 ± 0.6, 15.5 ± 0.6

---

CC(F)C(=N)F < C=CC(N)(F)F < CC1NC1(F)F < C/C=[NH+]\[C-](F)F < C/C=C(\F)NF
0.0, 0.4 ± 0.4, 18.7 ± 0.4, 52.5 ± 0.4, 58.1 ± 0.4

---

O=CC(CO)N1CC1 < O/C=C(\CO)N1CC1 < O[C@H]1OC[C@@H]1N1CC1
0.0, 6.8 ± 0.6, 11.5 ± 0.6

---

CC1=NCN2NC[C@H]1[C@H]2N < C=N[C@@]1(C)NNC[C@H]1C=N < C=N[C@]1(C)[C@H]2CNN1[C@@H]2N
0.0, 20.9 ± 0.7, 36.7 ± 0.7